Computed activation energies (electronic energies, gas phase; relative to separate molecules; from a machine-learned potential)

Start: C=CCC(=O)C(=C)F
1. C=CCCC(F)=C=O; barrier 51.2 ± 0.6 kcal/mol  ([3,3] sigmatropic shift)
2. O=C1C[C@H]2C[C@]1(F)C2; barrier 52.1 ± 2.1 kcal/mol
3. CC1(F)CC=CC1=O; barrier 69.2 ± 0.6 kcal/mol
4. C=C(F)C1C=CCO1; barrier 69.6 ± 0.6 kcal/mol


Start: C=C[C@@]12CO[C@@](C)(C1)O2
1. C=CC(=O)COC(=C)C; barrier 33.5 ± 0.4 kcal/mol
2. C=CC(=C)COC(C)=O; barrier 44.7 ± 2.0 kcal/mol
3. C=CC1(CO)CC(=C)O1; barrier 61.3 ± 0.4 kcal/mol


Start: O=C1[C@@]23C=C[C@@]12O3
1. O=C=C=CC=C=O; barrier 14.9 ± 0.3 kcal/mol


Start: C/C(Cl)=C1/[C]O1.C=CON(C)S
1. C=CON(C)S[C]O/C=C(\C)Cl; barrier 30.6 ± 0.8 kcal/mol